Calculated reaction path (electronic energies, gas phase; from a machine-learned potential, ±0.6 kcal/mol)

C=C(C)CC(=O)C(=O)CC#CC → C=C(C)CC(=O)c1ccc(C)o1

24
reactant, positions in Å
C -1.89 0.41 -0.16
C -0.67 -0.47 -0.08
O -0.67 -1.68 -0.20
C 0.66 0.25 0.18
O 0.69 1.46 0.25
C 1.87 -0.65 0.32
C -3.16 -0.34 -0.44
C -3.30 -0.91 -1.82
C -4.10 -0.48 0.49
C 3.10 0.07 0.60
C 4.11 0.69 0.82
C 5.33 1.44 1.10
H -1.69 1.17 -0.92
H -1.95 0.96 0.78
H 1.65 -1.37 1.11
H 1.95 -1.24 -0.59
H -3.25 -0.11 -2.57
H -4.25 -1.43 -1.94
H -2.50 -1.61 -2.04
H -5.01 -1.02 0.29
H -3.97 -0.05 1.48
H 5.87 1.65 0.18
H 5.99 0.88 1.76
H 5.10 2.39 1.58

24
transition state, 66.9 kcal/mol above the reactant
C -1.89 0.40 -0.35
C -0.65 -0.46 -0.30
O -0.62 -1.64 -0.56
C 0.63 0.28 0.14
O 0.55 1.43 0.55
C 1.84 -0.48 0.00
C -3.16 -0.37 -0.58
C -3.36 -0.97 -1.94
C -4.06 -0.49 0.39
C 3.06 0.08 0.49
C 4.10 0.76 0.68
C 5.21 1.32 1.44
H -1.73 1.14 -1.14
H -1.93 0.97 0.57
H 2.70 -0.47 1.43
H 1.80 -1.52 -0.29
H -3.33 -0.19 -2.71
H -4.32 -1.48 -2.01
H -2.56 -1.68 -2.16
H -4.98 -1.04 0.24
H -3.90 -0.04 1.36
H 6.02 1.64 0.78
H 5.62 0.58 2.13
H 4.88 2.19 2.01

24
product, -36.2 kcal/mol relative to the reactant
C -1.27 0.30 -0.25
C -0.38 -0.93 -0.12
O -0.75 -2.06 -0.37
C 1.00 -0.70 0.33
O 1.39 0.59 0.58
C 2.02 -1.56 0.58
C -2.65 -0.02 -0.75
C -2.76 -0.47 -2.17
C -3.71 0.12 0.04
C 3.12 -0.76 1.01
C 2.69 0.53 1.00
C 3.34 1.82 1.33
H -0.76 1.00 -0.92
H -1.30 0.78 0.73
H 4.10 -1.09 1.30
H 1.97 -2.63 0.46
H -2.33 0.27 -2.85
H -3.80 -0.63 -2.45
H -2.22 -1.41 -2.32
H -4.71 -0.10 -0.31
H -3.61 0.46 1.07
H 3.38 2.47 0.45
H 4.35 1.64 1.67
H 2.79 2.34 2.11

Changing bonds at start, saddle and product (Å; atoms numbered as listed): C6–H15 1.09, 1.67, 2.25; O5–C11 3.56, 3.62, 1.36; C10–H15 2.12, 1.15, 1.08


CO[C@@]1(Br)SC(=S)C[C@@H]1C → COC(=S)CC(C)C(=S)Br

19
reactant, positions in Å
C -0.90 -0.89 -2.54
O -1.05 -0.27 -1.27
C -0.23 -0.70 -0.26
Br -0.57 -2.62 0.13
S 1.56 -0.53 -0.63
C 1.61 1.10 -0.01
S 2.95 2.01 -0.04
C 0.26 1.50 0.55
C -0.49 0.22 0.94
C -0.01 -0.30 2.28
H 0.14 -0.82 -2.88
H -1.20 -1.93 -2.50
H -1.54 -0.34 -3.22
H -0.27 2.04 -0.23
H 0.41 2.17 1.39
H -1.56 0.40 0.97
H 1.07 -0.50 2.27
H -0.21 0.45 3.04
H -0.52 -1.22 2.56

19
transition state, 54.5 kcal/mol above the reactant
C -0.09 -0.54 -2.54
O -0.39 -0.01 -1.23
C -0.01 -0.90 -0.01
Br -1.02 -2.55 -0.15
S 1.72 -0.97 -0.05
C 0.67 1.15 -0.72
S 1.35 2.11 -1.80
C 0.11 1.36 0.66
C -0.57 0.04 1.06
C -0.28 -0.40 2.48
H 0.89 -1.01 -2.52
H -0.88 -1.25 -2.76
H -0.11 0.31 -3.22
H -0.59 2.19 0.63
H 0.93 1.62 1.32
H -1.64 0.12 0.90
H 0.79 -0.51 2.63
H -0.66 0.34 3.18
H -0.76 -1.36 2.69

19
product, 9.7 kcal/mol relative to the reactant
C -0.41 0.29 -2.96
O -0.43 0.31 -1.53
C 0.43 -1.58 0.67
Br -0.70 -3.12 0.58
S 2.01 -1.68 0.39
C 0.50 1.03 -0.90
S 1.64 1.93 -1.63
C 0.32 0.94 0.59
C -0.34 -0.35 1.08
C -0.47 -0.33 2.61
H 0.54 -0.10 -3.32
H -1.23 -0.35 -3.25
H -0.54 1.30 -3.34
H -0.31 1.78 0.90
H 1.29 1.08 1.06
H -1.34 -0.43 0.64
H 0.51 -0.26 3.07
H -1.07 0.52 2.92
H -0.95 -1.24 2.97

Bond lengths, start to saddle to product (Å; atoms in order): O2–C3 1.37, 1.56, 3.02; S5–C6 1.74, 2.46, 3.36; O2–C6 3.25, 1.65, 1.33